Calculated start, saddle point and product (gas phase, electronic energies; from a machine-learned potential, ±0.5 kcal/mol)

C[C@@H]1CN[C@@]1(F)S → CC1CNC1=S.F (loss of hydrogen fluoride)

Reactant (Å):
C -1.283 0.990 0.636
C -0.524 -0.272 0.306
C 0.684 -0.687 1.179
N 1.398 -1.025 -0.073
C 0.503 -0.226 -0.846
F 0.958 1.084 -1.020
S 0.170 -0.920 -2.475
H -1.985 1.239 -0.159
H -0.605 1.830 0.766
H -1.851 0.857 1.555
H -1.190 -1.117 0.152
H 0.546 -1.533 1.848
H 1.110 0.159 1.719
H 2.381 -0.817 -0.169
H -0.423 0.178 -2.957

Transition state (Å), 28.6 kcal/mol above it:
C -1.421 0.836 0.550
C -0.566 -0.391 0.375
C 0.745 -0.567 1.193
N 1.360 -0.965 -0.083
C 0.356 -0.540 -0.828
F 0.718 1.382 -1.163
S 0.148 -0.724 -2.548
H -2.151 0.896 -0.256
H -0.811 1.733 0.519
H -1.961 0.780 1.495
H -1.163 -1.303 0.436
H 0.769 -1.337 1.959
H 1.142 0.378 1.552
H 2.314 -1.122 -0.364
H 0.416 0.684 -2.376

Product (Å), at -15.1 kcal/mol:
C -1.945 0.340 0.513
C -0.741 -0.570 0.435
C 0.484 -0.219 1.327
N 1.219 -0.024 0.075
C 0.198 -0.305 -0.739
F 2.929 0.534 -2.105
S 0.040 -0.315 -2.374
H -2.618 0.140 -0.320
H -1.643 1.386 0.458
H -2.489 0.184 1.444
H -1.024 -1.620 0.491
H 0.873 -1.026 1.942
H 0.374 0.692 1.912
H 2.161 0.255 -0.166
H 2.075 0.290 -2.430

Changing bonds at start, saddle and product (Å; atoms numbered as listed): C5–F6 1.40, 1.98, 3.17; S7–H15 1.34, 1.44, 2.12; F6–H15 2.55, 1.43, 0.95


C1CC2CNCC2=N1 → C=NCC1=NCCC1

Reactant (Å):
C -0.266 -1.911 -1.079
C 0.723 -0.752 -1.346
C 0.687 0.003 -0.021
C 0.551 1.522 0.082
N -0.260 1.763 1.295
C -1.205 0.631 1.425
C -0.672 -0.411 0.483
N -1.234 -1.396 -0.088
H 0.239 -2.783 -0.656
H -0.795 -2.240 -1.971
H 0.333 -0.116 -2.143
H 1.713 -1.097 -1.637
H 1.464 -0.346 0.668
H 1.490 2.064 0.155
H 0.006 1.899 -0.788
H 0.355 1.771 2.096
H -2.209 0.927 1.125
H -1.253 0.279 2.455

Transition state (Å), 69.3 kcal/mol above it:
C -0.160 -2.346 -0.854
C 1.034 -1.415 -1.200
C 0.552 -0.079 -0.686
C 0.122 2.696 1.304
N 0.052 1.384 1.329
C -1.186 0.722 0.886
C -0.667 -0.373 0.011
N -1.054 -1.603 0.056
H 0.151 -3.270 -0.372
H -0.727 -2.617 -1.747
H 1.251 -1.396 -2.268
H 1.944 -1.746 -0.694
H 0.718 0.858 -1.205
H 1.052 3.175 1.568
H -0.726 3.284 0.979
H 0.857 0.769 0.879
H -1.802 1.432 0.328
H -1.745 0.336 1.734

Product (Å), at 7.7 kcal/mol:
C -0.233 -2.271 -0.852
C 1.067 -1.499 -1.135
C 0.706 -0.066 -0.734
C -0.031 2.779 1.514
N -0.067 1.528 1.708
C -1.094 0.784 0.997
C -0.484 -0.303 0.163
N -0.991 -1.471 0.119
H -0.062 -3.268 -0.448
H -0.848 -2.384 -1.748
H 1.396 -1.589 -2.167
H 1.865 -1.870 -0.493
H 0.397 0.543 -1.590
H 0.716 3.373 2.027
H -0.728 3.296 0.848
H 1.506 0.467 -0.226
H -1.692 1.441 0.347
H -1.758 0.317 1.722

Changing bonds at start, saddle and product (Å; atoms numbered as listed): C3–C4 1.53, 3.44, 3.70; N5–H16 1.01, 1.11, 2.71; C3–H16 2.78, 1.81, 1.09